Easiest reactions found, calculated (electronic energies, gas phase; reactants and products apart; machine-learned potential, ±2 kJ/mol)

{"reactant": "CB1CC(C)C1.S=NOC1CN1", "reactions_kj_mol": [{"product": "CC1C[B-](C)([N+](=S)OC2CN2)C1", "barrier": -11, "reaction_energy": -52, "type": "addition"}]}

---

{"reactant": "C[C@@H](O)[C@](O)([SiH3])CN", "reactions_kj_mol": [{"product": "C=C(O)C(C)O.N[SiH3]", "barrier": 208, "reaction_energy": -3}, {"product": "C[C@@H](O)[C@]([OH2+])([SiH2-])CN", "barrier": 275, "reaction_energy": 246, "type": "[1,3] hydrogen shift"}, {"product": "C=CC(O)([SiH3])CN.O", "barrier": 292, "reaction_energy": 66, "type": "loss of water"}, {"product": "C/C(O)=C(\\[SiH3])CN.O", "barrier": 306, "reaction_energy": 30, "type": "loss of water"}, {"product": "CC=O.NCC(O)[SiH3]", "barrier": 387, "reaction_energy": 84, "type": "loss of acetaldehyde"}, {"product": "CC(O)C(=O)[SiH3].CN", "barrier": 396, "reaction_energy": 75, "type": "loss of methylamine"}]}